Calculated reaction path (gas phase, electronic energies; from a machine-learned potential, ±3 kJ/mol)

C/N=C(\COC)C(C)(C)O → C=C(NC)C(C)(C)O.C=O (loss of formaldehyde)

Start (Å)
C 2.31 1.29 0.17
N 1.07 0.79 0.73
C 0.05 0.52 0.02
C -0.08 0.60 -1.49
O -0.33 -0.69 -2.03
C 0.83 -1.50 -2.01
C -1.18 -0.02 0.76
C -0.85 -1.37 1.40
C -1.62 0.98 1.82
O -2.29 -0.16 -0.12
H 2.35 1.38 -0.91
H 2.51 2.27 0.61
H 3.12 0.64 0.50
H -0.95 1.20 -1.73
H 0.80 1.04 -1.96
H 0.55 -2.47 -2.41
H 1.22 -1.63 -0.99
H 1.62 -1.07 -2.64
H -0.00 -1.27 2.07
H -0.60 -2.10 0.63
H -1.72 -1.73 1.95
H -2.49 0.59 2.34
H -0.80 1.15 2.52
H -1.89 1.92 1.35
H -2.02 -0.76 -0.83

Saddle point (Å), 235 kJ/mol above the start
C 2.33 0.97 -0.09
N 1.15 0.20 0.32
C -0.06 0.57 -0.13
C -0.21 0.94 -1.45
O 0.05 -0.83 -2.10
C 1.10 -1.43 -1.61
C -1.26 0.04 0.66
C -1.00 -1.35 1.21
C -1.59 1.01 1.78
O -2.42 0.01 -0.17
H 2.35 1.27 -1.14
H 2.36 1.87 0.53
H 3.21 0.38 0.12
H -1.20 1.12 -1.85
H 0.60 1.39 -2.00
H 0.93 -2.43 -1.20
H 1.32 -0.86 -0.39
H 2.06 -1.27 -2.11
H -0.13 -1.36 1.87
H -0.83 -2.06 0.40
H -1.88 -1.67 1.77
H -2.44 0.65 2.35
H -0.73 1.12 2.44
H -1.84 1.99 1.37
H -2.25 -0.65 -0.86

Product (Å), 17 kJ/mol from the start
C 2.65 0.82 0.59
N 1.35 0.34 1.00
C 0.26 0.57 0.17
C 0.30 1.38 -0.90
O -1.18 -1.57 -2.64
C -0.24 -1.18 -3.29
C -1.04 -0.07 0.65
C -0.85 -1.55 0.99
C -1.57 0.69 1.85
O -2.05 0.04 -0.34
H 2.95 0.46 -0.40
H 2.65 1.91 0.57
H 3.39 0.49 1.32
H -0.62 1.61 -1.42
H 1.21 1.88 -1.21
H 0.37 -0.32 -2.96
H 1.36 -0.57 1.42
H 0.04 -1.68 -4.23
H -0.22 -1.70 1.87
H -0.41 -2.09 0.15
H -1.82 -1.98 1.21
H -2.49 0.21 2.21
H -0.84 0.70 2.66
H -1.80 1.71 1.57
H -1.79 -0.51 -1.10

Changing bonds at start, saddle and product (Å; atoms numbered as listed): C4-O5 1.42, 1.91, 3.73; C6-H17 1.09, 1.36, 5.02; N2-H17 2.98, 1.28, 1.00